Computed reactions and their energies (gas phase, no zero-point energy; products apart; closed-shell steps only; machine-learned potential, ±1.8 kJ/mol)

reaction, reaction energy (kJ/mol)
C=C(C)OCS >> C=S.CC(C)=O  +24
C=C(C)OCS >> C=C(C)O.C=S  +70
C=C(C)OCS >> CC1CSCO1  -63
C=C(C)OCS >> CC(=O)CCS  -90
CC#CN1CO[Si](C)(NC)O1 >> CN[Si]1(C)OCN2C(C)=C2O1  -31
CC#CN1CO[Si](C)(NC)O1 >> C=C=C=NCO[Si](C)(O)NC  -129